Loss of methanethiol, calculated (gas phase, electronic energies; products apart; closed-shell steps only; from a machine-learned potential, ±0.6 kcal/mol)

(reaction energy; kcal/mol)
CSC1(C)CCON1 | CC1=NOCC1.CS | 6
CS[C@@H](O)[C@@H](C)C#CCS | CC(C#CCS)C=O.CS | 17
CC[C@@](C)(SC)[C@H](C)[SiH3] | CC/C(C)=C(/C)[SiH3].CS | 19
CC[C@@](C)(SC)[C@H](C)[SiH3] | C/C=C(/C)C(C)[SiH3].CS | 19
C=CC/C(=C\F)SC | C=CC=C=CF.CS | 36
C=C(SC)C(F)F | C#CC(F)F.CS | 41